Calculated reactions and barriers (electronic energies, gas phase; relative to the pair in contact; products in contact; machine-learned potential, ±2 kJ/mol)

C#C[CH2:1]C(=O)SC.[F-:2] → C#C/[CH:1]=C(\[O-])SC.[FH:2] (hydrogen transfer between molecules): broken C1–H3; formed H3–F2; barrier 47 kJ/mol, energy change -75 kJ/mol

C#CCC(=O)[S:1][CH3:2].[F-:3] → C#CCC(=O)[S-:1].[CH3:2][F:3] (substitution at carbon): broken S1–C2; formed C2–F3; barrier 72 kJ/mol, energy change -56 kJ/mol